Partners for CC(=O)OC(=O)CCC#N: lowest calculated barriers found (gas phase, no zero-point energy; relative to separate molecules; products in contact; closed-shell steps only; from a machine-learned potential)

barrier and reaction energy in kcal/mol
acetic acid → CC(=O)OC(O)(CCC#N)OC(C)=O   6.5 ± 1.0   -5.6 ± 1.0
water → CC(=O)OC(O)(O)CCC#N   36.3 ± 0.8   -11.6 ± 0.8
silane → CC(O[SiH3])OC(=O)CCC#N   38.5 ± 0.8   -36.0 ± 0.8
vinyl alcohol → C=COC(=N)CCC(=O)OC(C)=O   52.7 ± 0.9   -8.3 ± 0.9
methanethiol → CC(O)(CS)OC(=O)CCC#N   76.8 ± 0.8   -13.4 ± 0.8
trimethylamine → CC(=O)O/C([O-])=C/CC#N.C[NH+](C)C   93.8 ± 2.2   4.5 ± 1.0